Calculated barriers for different R in [R]C=CO with formonitrile oxide ([3+2] cycloaddition) (gas phase, electronic energies; relative to separate molecules; lowest routes found; machine-learned potential)

R = acetoxy: C#[N+][O-].CC(=O)O/C=C/O → CC(=O)O[C@@H]1C=NO[C@H]1O

| R | barrier (kJ/mol) | reaction energy (kJ/mol) |
|---|---|---|
| 4-aminophenyl | 48 ± 4 | -206 ± 4 |
| acetyl | 49 ± 3 | -185 ± 3 |
| H | 50 ± 2 | -210 ± 2 |
| propargyl | 51 ± 3 | -212 ± 3 |
| allyl | 52 ± 3 | -213 ± 3 |
| difluoromethyl | 52 ± 3 | -203 ± 3 |
| mercapto | 54 ± 2 | -208 ± 2 |
| acetoxy | 54 ± 3 | -217 ± 3 |
| ethynyl | 56 ± 3 | -188 ± 2 |
| cyano | 64 ± 2 | -181 ± 2 |